Calculated reactions, lowest barriers found (gas phase, electronic energies; closed-shell steps only; ±0.03 eV)

Reactions of CC(C)c1cc[nH]c1N
- CC(C)C1=CCN=C1N: Ea = 1.95 eV, reaction energy 0.11 eV
- CC(C)C1=CC=NC1N: Ea = 2.19 eV, reaction energy 0.57 eV
- CC(C)c1ccn[c-]1[NH3+]: Ea = 2.33 eV, reaction energy 1.62 eV
- CC(C)/C(C=N)=C/C=N: Ea = 3.33 eV, reaction energy 1.16 eV
- CC(C)C1=C([NH-])[NH2+]C=C1: Ea = 3.38 eV, reaction energy 2.15 eV

Reactions of CC[C@@]12C[C@]1(O)NN2CN
- CCC1(N(N)CN)CC1=O: Ea = 2.17 eV, reaction energy -0.06 eV
- CCC1CC(=O)NN1CN: Ea = 2.87 eV, reaction energy -2.29 eV